Calculated reaction energies (electronic energies, gas phase; reactants and products apart; machine-learned potential, ±0.6 kcal/mol)

reactant: C=CO.ClCc1ccncc1
product: O=CCC1C=C(CCl)C=CN1
reaction energy: -1.6 kcal/mol

reactant: C=CO.ClCc1ccncc1
product: O[C@@H]1C[C@@H]2C=N[C@H]1C=C2CCl
reaction energy: -6.1 kcal/mol

reactant: C=CO.ClCc1ccncc1
product: C=COC1C=C(CCl)C=CN1
reaction energy: 8.4 kcal/mol

reactant: C=CO.ClCc1ccncc1
product: O=CCC1CC(CCl)=CC=N1
reaction energy: -2.4 kcal/mol

reactant: C=CO.ClCc1ccncc1
product: O=CCC1(CCl)C=CN=CC1
reaction energy: 1.2 kcal/mol

reactant: C=CO.ClCc1ccncc1
product: O=CCC1CN=CC=C1CCl
reaction energy: -1.0 kcal/mol

reactant: C=CO.ClCc1ccncc1
product: OCCC1C=NC=C/C1=C/Cl
reaction energy: 7.2 kcal/mol

reactant: C=CO.ClCc1ccncc1
product: C=COC1(CCl)C=CN=CC1
reaction energy: 17.5 kcal/mol

---

reactant: C=CCCCl.C=CO
product: CC(CC=O)CCCl
reaction energy: -33.0 kcal/mol

reactant: C=CCCCl.C=CO
product: O=CCCCCCCl
reaction energy: -32.3 kcal/mol

reactant: C=CCCCl.C=CO
product: CC(O)C/C=C/CCl
reaction energy: -24.9 kcal/mol

reactant: C=CCCCl.C=CO
product: CC(O)C/C=C\CCl
reaction energy: -24.4 kcal/mol

reactant: C=CCCCl.C=CO
product: OCCC/C=C/CCl
reaction energy: -20.4 kcal/mol

---

reactant: C=CO.COC(=O)CCl
product: COC(O)(CCl)CC=O
reaction energy: -7.0 kcal/mol

reactant: C=CO.COC(=O)CCl
product: CO/C(=C\Cl)OC(C)O
reaction energy: 5.7 kcal/mol

reactant: C=CO.COC(=O)CCl
product: C=COC(=O)CCl.CO
reaction energy: 8.4 kcal/mol

reactant: C=CO.COC(=O)CCl
product: COC(O)CC(=O)CCl
reaction energy: -11.3 kcal/mol

---

reactant: C=CO.CC#CCCl
product: C/C(=C\CCl)CC=O
reaction energy: -43.0 kcal/mol

reactant: C=CO.CC#CCCl
product: C/C=C(\CCl)CC=O
reaction energy: -44.8 kcal/mol

reactant: C=CO.CC#CCCl
product: CC(=C=CCl)C(C)O
reaction energy: -23.3 kcal/mol

reactant: C=CO.CC#CCCl
product: C=CO/C(=C/C)CCl
reaction energy: -27.9 kcal/mol